Calculated reactions and barriers (gas phase, electronic energies; reactants and products apart; closed-shell steps only)

CO[C@@:1]1([CH3:2])[C@@](C)(CN)CC[O:3]1>>CO[C:1](C(C)(CN)CC[OH:3])=[CH2:2]
broken C1-O3, C2-H4; formed O3-H4
activation energy 269 ± 3 kJ/mol, ΔE 77 ± 3 kJ/mol

C[C@]1(CN)CCO[C@@:3]1(C)[O:2][CH3:1]>>C[C@]1(CN)CCO[C@@H:3]1C.[CH2:1]=[O:2]
broken C1-H4, O2-C3; formed C3-H4
activation energy 335 ± 3 kJ/mol, ΔE 82 ± 3 kJ/mol

CO[C@]1(C)OCC[C@:1]1(C)[CH2:2][NH2:3]>>CO[C@]1(C)OCC[C@H:1]1C.[CH2:2]=[NH:3]
broken C1-C2, N3-H4; formed C1-H4
activation energy 436 ± 3 kJ/mol, ΔE 94 ± 3 kJ/mol

C[CH:1](C(=S)SC#[C:3]F)[Cl:2]>>C/[CH:1]=C(\[S-])[S+]=C=[C:3](F)[Cl:2]
broken C1-Cl2; formed Cl2-C3
activation energy 184 ± 9 kJ/mol, ΔE 102 ± 9 kJ/mol

C[CH:1](Cl)C(=[S:2])[S:3]C#[C:4]F>>C/[C:1](Cl)=C1\[S:2][S+:3]1/[C-]=[CH:4]/F
broken C1-H5; formed S2-S3, C4-H5
activation energy 185 ± 3 kJ/mol, ΔE 59 ± 3 kJ/mol

C[CH:1](Cl)C(=S)SC#[C:2]F>>C/[C:1](Cl)=C(\[S-])[S+]=C=[CH:2]F
broken C1-H3; formed C2-H3
activation energy 185 ± 3 kJ/mol, ΔE 108 ± 9 kJ/mol

C[CH:1](Cl)C(SC#CF)=[S:2]>>C/[C:1](Cl)=C(/SC#CF)[SH:2]
broken C1-H3; formed S2-H3
activation energy 240 ± 3 kJ/mol, ΔE 24 ± 3 kJ/mol

FC#CSC(=S)[CH:2]([CH3:1])[Cl:3]>>FC#CSC(=S)[CH:2]=[CH2:1].[ClH:3]
broken C1-H4, C2-Cl3; formed Cl3-H4
activation energy 245 ± 3 kJ/mol, ΔE 70 ± 3 kJ/mol

C1CCP([NH2:3])C1.OC1N[C:2](=[CH2:1])O1>>O[C@@H]1N[C@@:2]([CH3:1])([NH:3]P2CCCC2)O1
broken N3-H4; formed C1-H4, C2-N3
activation energy 197 ± 4 kJ/mol, ΔE -93 ± 4 kJ/mol

C=C(O)C[C:1]1([OH:2])CCN[O:3]1>>C=C(O)C[C:1](CCN[OH:3])=[O:2]
broken C1-O3, O2-H4; formed O3-H4
activation energy 181 ± 3 kJ/mol, ΔE 27 ± 3 kJ/mol

O[C:3]1(CC(=[CH2:1])[OH:2])[CH2:4][CH2:5][NH:6][O:7]1>>O[C:3](CC([CH3:1])=[O:2])=[O:7].[CH2:4]=[CH:5][NH2:6]
broken O2-H8, C3-C4, C5-H9, N6-O7; formed C1-H9, N6-H8
activation energy 275 ± 3 kJ/mol, ΔE -146 ± 3 kJ/mol

C=C(O)[CH2:1][C:2]1(O)CCN[O:3]1>>C=C(O)/[CH:1]=[C:2](/O)CCN[OH:3]
broken C1-H4, C2-O3; formed O3-H4
activation energy 296 ± 3 kJ/mol, ΔE 72 ± 3 kJ/mol

C=C(O)C[C:1]1([OH:2])ONC[CH2:3]1>>C=C(O)C[C:1](ONC[CH3:3])=[O:2]
broken C1-C3, O2-H4; formed C3-H4
activation energy 356 ± 3 kJ/mol, ΔE -19 ± 3 kJ/mol

CSC[C@@H](C)[C@@:1](C)([SiH3:2])[NH:3][SH:4]>>CSCC(C)[C:1](C)=[NH:3].[SiH3:2][SH:4]
broken C1-Si2, N3-S4; formed Si2-S4
activation energy 178 ± 3 kJ/mol, ΔE -72 ± 3 kJ/mol

CSC[C@@H](C)[C@@](C)([SiH3:1])[NH:2]S>>CSC[C@@H](C)[C@@](C)([SiH2-:1])[NH2+:2]S
broken Si1-H3; formed N2-H3
activation energy 250 ± 3 kJ/mol, ΔE 180 ± 3 kJ/mol

C[C@]([SiH3])(NS)[C@H:3](C)[CH2:2][S:1]C>>CC([SiH3])(NS)[C:3](C)=[CH2:2].C[SH:1]
broken S1-C2, C3-H4; formed S1-H4
activation energy 302 ± 3 kJ/mol, ΔE 85 ± 3 kJ/mol

CO[C:1]1([Cl:2])C[S:3]1>>CO[C-:1]1C[S+:3]1[Cl:2]
broken C1-Cl2; formed Cl2-S3
activation energy 190 ± 2 kJ/mol, ΔE 160 ± 2 kJ/mol

CO[C:1]1([Cl:2])[CH2:3][S:4]1>>CO[C:1]([CH2:3][Cl:2])=[S:4]
broken C1-Cl2, C3-S4; formed Cl2-C3
activation energy 191 ± 2 kJ/mol, ΔE -54 ± 2 kJ/mol

CO[C:1]1(Cl)C[S:2]1>>C/[O+]=[C:1](\Cl)C[S-:2]
broken C1-S2
activation energy 201 ± 9 kJ/mol, ΔE 195 ± 9 kJ/mol

CO[C:1]1(Cl)[CH2:2][S:3]1>>CO[CH:1](Cl)[CH:2]=[S:3]
broken C1-S3, C2-H4; formed C1-H4
activation energy 212 ± 2 kJ/mol, ΔE 5 ± 2 kJ/mol

Cl[C:3]1([O:2][CH3:1])C[S:4]1>>Cl[C:3](C[S:4][CH3:1])=[O:2]
broken C1-O2, C3-S4; formed C1-S4
activation energy 254 ± 2 kJ/mol, ΔE -111 ± 2 kJ/mol

CC[C@H:1](CF)[C@H:2](C)[Cl:3]>>CC/[C:1](CF)=[CH:2]\C.[ClH:3]
broken C1-H4, C2-Cl3; formed Cl3-H4
activation energy 232 ± 2 kJ/mol, ΔE 77 ± 2 kJ/mol

CC[C@H](CF)[C@H:1]([CH3:2])[Cl:3]>>CCC(CF)[CH:1]=[CH2:2].[ClH:3]
broken C1-Cl3, C2-H4; formed Cl3-H4
activation energy 234 ± 2 kJ/mol, ΔE 92 ± 2 kJ/mol

NC1(O)C[NH:3]C1.O=C1C(=[CH2:1])C=[N:2]1>>NC1(O)C[N:3]([CH2:1]C2=C[NH:2]C2=O)C1
broken N3-H4; formed C1-N3, N2-H4
activation energy 208 ± 4 kJ/mol, ΔE -76 ± 4 kJ/mol

C=C1C(=[O:2])N=[CH:1]1.OC1([NH2:3])CNC1>>C=C1C([OH:2])=N[CH:1]1[NH:3]C1(O)CNC1
broken N3-H4; formed C1-N3, O2-H4
activation energy 219 ± 4 kJ/mol, ΔE -74 ± 4 kJ/mol